Computed reactions and their energies (gas phase, no zero-point energy; reactants and products apart; closed-shell steps only; ±2 kJ/mol)

C=[N+](C)[O-].NC(=O)C=O
- CN1COC(C(N)=O)O1: ΔE = -76 kJ/mol  ([3+2] cycloaddition)
- C=[N+]([O-])CC(O)C(N)=O: ΔE = -104 kJ/mol  (addition)
- CN(O)CNC(=O)C=O: ΔE = -80 kJ/mol  (addition)
- C=[N+]([O-])CC(N)(O)C=O: ΔE = -14 kJ/mol  (addition)

CO.N#Cc1ccco1
- COC(=N)c1ccco1: ΔE = -72 kJ/mol  (addition)
- COC1C=C(C#N)OC1: ΔE = 9 kJ/mol  (addition)

O=Cc1cccs1
- C1=CC2OC=C2S1: ΔE = 258 kJ/mol  (ring closure (ring of 4))
- O=CC1[C]SC=C1: ΔE = 268 kJ/mol  ([1,2] shift of a group)
- O=CC1=CC[C]S1: ΔE = 256 kJ/mol  ([1,2] hydrogen shift)
- O=c1ccccs1: ΔE = 5 kJ/mol
- [C-]#[O+].c1ccsc1: ΔE = 18 kJ/mol  (loss of carbon monoxide)
- O=CC1=[SH]#CC=C1: ΔE = 342 kJ/mol  ([1,2] hydrogen shift)
- O=C=C1C=CCS1: ΔE = 112 kJ/mol  ([1,5] hydrogen shift)
- O=C=C1CC=CS1: ΔE = 122 kJ/mol  ([1,3] hydrogen shift)
- O=CC=C=CC=S: ΔE = 214 kJ/mol
- C=C=CC(=S)C=O: ΔE = 209 kJ/mol

C=COC.CS(=O)(=O)C=O
- COCCC(=O)S(C)(=O)=O: ΔE = -120 kJ/mol  (addition)
- COC1COC=S(C)(=O)O1: ΔE = 132 kJ/mol  ([4+2] cycloaddition)